Computed activation energies (gas phase, no zero-point energy; relative to separate molecules; closed-shell steps only)

**C[SiH2]/C=N/P.N=c1ccss1**
→ C[SiH2]/C=N/PS/C(N)=C\C=S: barrier 19.7 ± 0.9 kcal/mol
→ C[SiH2][C@H](N=P)[C@@H]1CC(=N)SS1: barrier 38.4 ± 0.8 kcal/mol
→ C[SiH2]C(N=P)NC1=CCSS1: barrier 43.7 ± 0.8 kcal/mol

**C#CN(C)C(C)(CC)/N=C/C**
→ CC/C(C)=N/C(C)C=C=NC: barrier 25.9 ± 0.8 kcal/mol
→ C#CN(C)/C(C)=N/CC.C=C: barrier 54.5 ± 0.8 kcal/mol
→ C/C=N/[C@]1(C)[C@@H](C)C[C]N1C: barrier 57.6 ± 0.8 kcal/mol

**C/C=C/C(CO)C(=O)F**
→ C/C=C/C=C(/O)F.C=O: barrier 45.8 ± 0.6 kcal/mol
→ C=O.CC/C=C\C(=O)F: barrier 46.4 ± 0.6 kcal/mol
→ C=C(/C=C/C)C(=O)F.O: barrier 56.7 ± 0.6 kcal/mol
→ C/C=C/[C@H]1CO[C@@]1(O)F: barrier 60.0 ± 0.7 kcal/mol
→ C/C=C/C(=C=O)CO.F: barrier 60.5 ± 0.6 kcal/mol
→ C[C@H]1C[C@@H](C(=O)F)CO1: barrier 71.3 ± 0.6 kcal/mol
→ CC[C@H]1OC[C@H]1C(=O)F: barrier 75.0 ± 0.6 kcal/mol
→ C/C=C/CC(=O)F.C=O: barrier 94.8 ± 0.6 kcal/mol

**C#C/N=C(/C)C(=C)C**
→ CC1=C(C)N=C=CC1: barrier 34.7 ± 0.6 kcal/mol
→ C=C1CC(=C)C(C)=N1: barrier 72.7 ± 2.1 kcal/mol
→ C=C=C(C)N=C=CC: barrier 87.7 ± 0.6 kcal/mol

**C=C(CCOCS)C(C)N**
→ C=C(CCO)C(C)N.C=S: barrier 40.1 ± 0.7 kcal/mol
→ C[C@H](N)[C@@H]1CCOCSC1: barrier 59.0 ± 0.7 kcal/mol
→ C[C@H](N)[C@H]1C[C@H]1COCS: barrier 79.5 ± 0.7 kcal/mol
→ CC(N)C1(S)CCOCC1: barrier 79.9 ± 0.7 kcal/mol
→ C[C@H](N)[C@H]1CCO[C@@H](S)C1: barrier 102.7 ± 0.9 kcal/mol

**CO[C@H]1C(=C=O)C=CC[C@H]1C**
→ CO[C@H]1C2=C[C@@H](C[C@H]1C)C2=O: barrier 66.5 ± 0.5 kcal/mol

**C=CC(C)=S.C[SiH](O)PO**
→ C/C=C(/C)S[Si](C)(O)PO: barrier 14.8 ± 0.7 kcal/mol
→ C/C=C(\C)S[Si](C)(O)PO: barrier 37.4 ± 0.7 kcal/mol
→ CC(=S)[C@H](C)O[Si@@H](C)PO: barrier 52.5 ± 0.7 kcal/mol

**CN(O)C(N)CN**
→ C=NC(N)CN.O: barrier 61.4 ± 0.5 kcal/mol
→ C/N=C(/N)CN.O: barrier 62.2 ± 0.5 kcal/mol
→ CNO.N=CCN: barrier 62.7 ± 0.5 kcal/mol
→ C=NO.NCCN: barrier 80.1 ± 0.5 kcal/mol
→ CN(O)/C=C\N.N: barrier 81.3 ± 0.5 kcal/mol
→ C=N.CN(O)CN: barrier 106.9 ± 0.5 kcal/mol